Calculated reaction path (gas phase, electronic energies; ±2 kJ/mol)

[BH3-]/[O+]=C\CC(=C)C → BO/C=C/C(=C)C.[H][H] (loss of hydrogen)

Start (Å)
C -0.203 1.351 -0.362
C -0.082 -0.008 0.224
O -0.997 2.203 0.025
C 0.778 -0.948 -0.578
C 1.701 -1.828 0.209
C 0.695 -1.000 -1.908
H 0.461 1.635 -1.180
H -1.095 -0.392 0.378
H 0.301 0.138 1.240
H 2.257 -2.499 -0.441
H 1.137 -2.428 0.925
H 2.408 -1.228 0.783
H 0.004 -0.378 -2.463
H 1.306 -1.684 -2.479
B -2.038 1.936 1.245
H -2.597 2.985 1.370
H -2.732 1.033 0.840
H -1.332 1.614 2.170

Saddle point (Å), 87 kJ/mol above the start
C -0.026 1.431 -0.322
C 0.036 0.138 0.190
O -0.834 2.317 0.149
C 0.743 -0.916 -0.565
C 1.664 -1.796 0.226
C 0.560 -1.069 -1.883
H 0.464 1.702 -1.253
H -1.386 0.214 0.353
H 0.030 0.053 1.275
H 2.127 -2.552 -0.404
H 1.117 -2.299 1.024
H 2.450 -1.205 0.700
H -0.147 -0.460 -2.428
H 1.105 -1.819 -2.437
B -1.770 1.904 1.204
H -2.715 2.627 1.264
H -2.194 0.701 0.682
H -1.254 1.533 2.221

Product (Å), -25 kJ/mol from the start
C -0.202 1.256 -0.461
C 0.008 0.020 -0.008
O -1.109 2.132 0.083
C 0.956 -0.912 -0.639
C 1.792 -1.725 0.306
C 1.057 -1.030 -1.967
H 0.304 1.659 -1.327
H -3.192 0.063 0.314
H -0.510 -0.307 0.887
H 2.460 -2.392 -0.234
H 1.156 -2.327 0.958
H 2.386 -1.076 0.950
H 0.409 -0.474 -2.630
H 1.780 -1.699 -2.412
B -1.190 2.385 1.407
H -2.068 3.105 1.753
H -3.673 -0.075 0.862
H -0.398 1.900 2.155

Bond lengths, start to saddle to product (Å; atoms in order): C2-H8 1.09, 1.43, 3.22; B15-H17 1.21, 1.38, 3.54; H8-H17 2.22, 1.00, 0.74


C/N=C1/C(C)CCN1O → C/N=C1/C(C)CC[NH+]1[O-] ([1,2] hydrogen shift)

Start (Å)
C 0.627 -2.687 -0.303
N -0.412 -1.673 -0.327
C -0.075 -0.456 -0.321
C -1.056 0.697 -0.395
C -2.389 0.388 0.258
C -0.252 1.836 0.231
C 1.158 1.522 -0.260
N 1.268 0.053 -0.254
O 1.839 -0.358 1.003
H 0.267 -3.561 -0.839
H 1.559 -2.345 -0.761
H 0.832 -2.982 0.725
H -1.216 0.927 -1.454
H -2.846 -0.485 -0.202
H -3.068 1.235 0.164
H -2.248 0.173 1.317
H -0.599 2.824 -0.065
H -0.295 1.762 1.319
H 1.284 1.852 -1.293
H 1.960 1.938 0.341
H 2.630 -0.831 0.733

Saddle point (Å), 199 kJ/mol above the start
C 0.675 -2.702 -0.407
N -0.367 -1.695 -0.478
C -0.068 -0.483 -0.337
C -1.041 0.678 -0.361
C -2.340 0.367 0.359
C -0.220 1.829 0.231
C 1.194 1.505 -0.233
N 1.254 0.050 -0.091
O 1.641 -0.304 1.366
H 0.347 -3.584 -0.949
H 1.628 -2.366 -0.825
H 0.840 -2.969 0.636
H -1.251 0.900 -1.412
H -2.820 -0.504 -0.082
H -3.022 1.215 0.299
H -2.143 0.151 1.408
H -0.557 2.807 -0.101
H -0.260 1.789 1.319
H 1.332 1.748 -1.288
H 1.990 1.942 0.359
H 2.153 -0.547 0.206

Product (Å), 83 kJ/mol from the start
C 0.707 -2.708 -0.400
N -0.330 -1.701 -0.551
C -0.067 -0.497 -0.322
C -1.029 0.665 -0.348
C -2.312 0.367 0.409
C -0.211 1.837 0.206
C 1.216 1.478 -0.170
N 1.261 0.018 0.114
O 1.367 -0.237 1.460
H 0.401 -3.609 -0.923
H 1.681 -2.401 -0.789
H 0.829 -2.927 0.660
H -1.264 0.857 -1.400
H -2.804 -0.510 -0.006
H -2.994 1.214 0.351
H -2.085 0.170 1.456
H -0.515 2.793 -0.211
H -0.297 1.872 1.289
H 1.402 1.626 -1.237
H 1.988 1.947 0.429
H 2.021 -0.432 -0.402

Bond lengths, start to saddle to product (Å; atoms in order): O9-H21 0.96, 1.29, 1.98; N8-H21 1.90, 1.12, 1.02